Lowest calculated barriers found (gas phase, no zero-point energy; relative to separate molecules; products apart, ions in contact; closed-shell steps only)

# CC(C)(C)[OH+]CB(O)O
  C.CC(C)=[O+]CB(O)O   barrier 276 ± 3 kJ/mol   ΔE +26 ± 3 kJ/mol  (loss of methane)

* * *

# CNC/C=C\Cl.NC1C=C(Cl)C1
  CN/C=C/[C@H](Cl)[C@@H]1[C@@H](Cl)C[C@H]1N   barrier 145 ± 4 kJ/mol   ΔE -160 ± 4 kJ/mol  (addition)
  CNCC[C@H](Cl)[C@@]1(Cl)C=C(N)C1   barrier 170 ± 4 kJ/mol   ΔE -148 ± 4 kJ/mol  (addition)

* * *

# CCN1OCC1(O)S
  CCNOCC(O)=S   barrier 99 ± 2 kJ/mol   ΔE -59 ± 2 kJ/mol
  CCN1OCC1=O.S   barrier 132 ± 2 kJ/mol   ΔE -2 ± 2 kJ/mol  (loss of hydrogen sulfide)
  CCN1OCC1=S.O   barrier 155 ± 2 kJ/mol   ΔE +7 ± 2 kJ/mol  (loss of water)
  C=O.CC/N=C(/O)S   barrier 167 ± 9 kJ/mol   ΔE -140 ± 2 kJ/mol  (retro-[2+2] cycloaddition)
  CCNOCC(=O)S   barrier 181 ± 9 kJ/mol   ΔE -73 ± 2 kJ/mol

* * *

# CNC(C)O[SiH3]
  CC=O.CN[SiH3]   barrier 151 ± 2 kJ/mol   ΔE +103 ± 2 kJ/mol  (loss of acetaldehyde)
  C/C=N/C.O[SiH3]   barrier 169 ± 2 kJ/mol   ΔE +50 ± 2 kJ/mol
  C=CO[SiH3].CN   barrier 305 ± 2 kJ/mol   ΔE +104 ± 2 kJ/mol  (loss of methylamine)
  CC1NC[SiH2]O1.[H][H]   barrier 306 ± 2 kJ/mol   ΔE +59 ± 2 kJ/mol  (loss of hydrogen)
  CC(O)NC[SiH3]   barrier 355 ± 2 kJ/mol   ΔE +103 ± 2 kJ/mol
  C.C/N=C\O[SiH3]   barrier 373 ± 2 kJ/mol   ΔE +56 ± 2 kJ/mol  (loss of methane)
  CC=N.CO[SiH3]   barrier 420 ± 2 kJ/mol   ΔE +86 ± 2 kJ/mol

* * *

# C/C(N)=C/C#[N+][BH-]1CO/C1=C/S
  CC(=[NH2+])/C=C/N=[B-]1/CO/C1=C/S   barrier 136 ± 4 kJ/mol   ΔE -27 ± 4 kJ/mol  ([1,3] hydrogen shift)
  C/C(N)=C/C#[N+][BH-]1COC1C=S   barrier 194 ± 4 kJ/mol   ΔE +12 ± 4 kJ/mol  ([1,3] hydrogen shift)

* * *

# CCC/C(O)=C(/C)Cl
  CCCC(=O)C(C)Cl   barrier 244 ± 2 kJ/mol   ΔE -45 ± 2 kJ/mol  ([1,3] hydrogen shift)
  C=C.C=C(O)C(C)Cl   barrier 257 ± 2 kJ/mol   ΔE +107 ± 2 kJ/mol  (loss of ethylene)
  CC(Cl)=C=O.CCC   barrier 378 ± 2 kJ/mol   ΔE +104 ± 2 kJ/mol

* * *

# C=CN(CS)CCF
  C/C=[N+](\C[S-])CCF   barrier 102 ± 2 kJ/mol   ΔE +68 ± 2 kJ/mol  ([1,5] hydrogen shift)
  C=C[NH+](C[S-])CCF   barrier 162 ± 2 kJ/mol   ΔE +107 ± 2 kJ/mol  ([1,3] hydrogen shift)
  C=CN(C=C)CS.F   barrier 264 ± 2 kJ/mol   ΔE +30 ± 2 kJ/mol  (loss of hydrogen fluoride)
  C/C=N\CS.C=CF   barrier 287 ± 3 kJ/mol   ΔE +80 ± 2 kJ/mol

* * *

# C/C(F)=C1\NC1(C)N
  CC(=[NH2+])/C([NH-])=C(/C)F   barrier 77 ± 2 kJ/mol   ΔE +9 ± 2 kJ/mol  (ring opening)